Calculated reaction path (electronic energies, gas phase; from a machine-learned potential, ±0.6 kcal/mol)

CCOC(=O)C(C)(F)S → CCO[C@]1(O)S[C@]1(C)F

Reactant (Å):
C 1.619 -1.433 -1.405
C 0.682 -1.831 -0.291
O -0.235 -0.755 0.005
C 0.249 0.214 0.785
O 1.326 0.209 1.316
C -0.731 1.382 0.891
C -2.176 1.040 0.616
F -0.631 1.864 2.178
S -0.186 2.647 -0.283
H 2.245 -0.599 -1.095
H 1.054 -1.142 -2.289
H 2.264 -2.270 -1.664
H 1.221 -2.092 0.617
H 0.037 -2.656 -0.580
H -2.507 0.286 1.327
H -2.296 0.653 -0.391
H -2.779 1.936 0.742
H 1.079 2.663 0.157

Transition state (Å), 34.2 kcal/mol above it:
C 1.012 -2.482 -0.100
C 1.006 -1.525 1.063
O -0.106 -0.584 0.938
C 0.066 0.496 0.278
O 1.134 0.627 -0.452
C -0.965 1.568 0.308
C -1.644 1.818 -1.022
F -1.942 1.175 1.209
S 0.100 2.872 0.922
H 1.208 -1.961 -1.033
H 0.062 -3.005 -0.171
H 1.800 -3.219 0.054
H 1.924 -0.948 1.139
H 0.801 -2.021 2.004
H -2.267 0.968 -1.303
H -0.910 2.014 -1.798
H -2.265 2.703 -0.903
H 1.223 1.623 -0.498

Product (Å), at +24.8 kcal/mol:
C 1.386 -2.488 0.321
C 1.051 -1.291 1.177
O -0.190 -0.698 0.755
C -0.073 0.457 0.085
O 0.673 0.323 -1.071
C -1.238 1.362 0.136
C -1.779 2.059 -1.072
F -2.251 0.953 0.945
S 0.202 2.055 1.024
H 1.538 -2.188 -0.713
H 0.577 -3.214 0.361
H 2.295 -2.964 0.690
H 1.836 -0.535 1.143
H 0.895 -1.578 2.215
H -2.437 1.380 -1.610
H -0.979 2.379 -1.731
H -2.346 2.932 -0.756
H 1.076 1.174 -1.262

Bond lengths, start to saddle to product (Å; atoms in order): S9–H18 1.34, 2.20, 2.60; C4–S9 2.69, 2.46, 1.87; O5–H18 2.73, 1.00, 0.96


CSC#C[C@@H](N)[C@H](O)Br → Br.CSC#CC(N)C=O (loss of hydrogen bromide)

Reactant (Å):
C 1.787 -0.494 2.990
S 0.079 -1.090 3.000
C -0.408 -0.599 1.468
C -0.792 -0.258 0.370
C -1.247 0.127 -0.966
N -1.066 1.566 -1.168
C -0.384 -0.577 -2.021
O 0.872 -0.063 -2.074
Br -1.340 -0.352 -3.774
H 1.806 0.587 2.885
H 2.207 -0.778 3.951
H 2.346 -0.966 2.188
H -2.281 -0.205 -1.086
H -1.645 1.880 -1.937
H -1.328 2.075 -0.337
H -0.349 -1.652 -1.892
H 0.767 0.885 -1.890

Transition state (Å), 36.7 kcal/mol above it:
C 1.788 -0.549 3.078
S 0.089 -1.172 3.077
C -0.400 -0.648 1.561
C -0.805 -0.256 0.486
C -1.178 0.113 -0.886
N -1.054 1.530 -1.119
C -0.156 -0.652 -1.678
O 0.726 -0.123 -2.385
Br -1.533 0.619 -4.084
H 1.790 0.531 2.972
H 2.206 -0.826 4.044
H 2.358 -1.017 2.284
H -2.154 -0.326 -1.124
H -1.562 1.771 -1.969
H -1.398 2.049 -0.325
H -0.056 -1.720 -1.510
H 0.362 0.759 -2.716

Product (Å), at +13.4 kcal/mol:
C 1.886 -0.420 3.273
S 0.186 -1.036 3.340
C -0.301 -0.700 1.767
C -0.687 -0.453 0.644
C -1.126 -0.178 -0.722
N -1.181 1.245 -0.991
C -0.184 -0.876 -1.690
O 0.248 -0.369 -2.695
Br -0.912 2.123 -4.653
H 1.891 0.637 3.027
H 2.298 -0.569 4.269
H 2.463 -0.986 2.548
H -2.084 -0.709 -0.860
H -1.499 1.422 -1.935
H -1.825 1.691 -0.353
H 0.065 -1.912 -1.419
H -0.213 1.178 -3.843

Changing bonds at start, saddle and product (Å; atoms numbered as listed): C7–Br9 2.01, 3.05, 4.28; O8–H17 0.97, 1.01, 1.98; Br9–H17 3.08, 2.34, 1.43